Calculated reactions, lowest barriers found (gas phase, no zero-point energy; reactants and products apart; closed-shell steps only)

**Cl[SiH2]Br.[CH2-][S+](C)C**

| product | barrier (kJ/mol) | reaction energy (kJ/mol) |
|---|---|---|
| C[SiH2]Br.[CH2-][S+](C)Cl | 188 ± 2 | +7 ± 2 |

---

**CC#CCOC(CC)C(C)C**

| product | barrier (kJ/mol) | reaction energy (kJ/mol) |
|---|---|---|
| CC#CCO.CCC=C(C)C | 292 ± 2 | +61 ± 2 |
| CC#CC=O.CCCC(C)C | 420 ± 9 | +24 ± 2 |